Calculated reactions, lowest barriers found (gas phase, electronic energies; products apart; machine-learned potential, ±0.5 kcal/mol)

ClC12CN1NCO2
  [CH2-]/[NH+]=N/CC(=O)Cl   ΔE -10.5 kcal/mol   Ea = 19.2 kcal/mol
  [CH2-]/[NH+]=N\CC(=O)Cl   ΔE -13.6 kcal/mol   Ea = 20.1 kcal/mol
  CC1(Cl)N=NCO1   ΔE -35.1 kcal/mol   Ea = 59.3 kcal/mol
  ClC12[CH-]N1[NH2+]CO2   ΔE 57.3 kcal/mol   Ea = 61.3 kcal/mol  (hydrogen shift)

C/C(N)=C(/N)O
  C/C(N)=C(/[NH3+])[O-]   ΔE 18.4 kcal/mol   Ea = 39.2 kcal/mol  ([1,3] hydrogen shift)
  CC(N)=C=N.O   ΔE 27.5 kcal/mol   Ea = 68.7 kcal/mol  (loss of water)